Calculated relative energies of isomers, kcal/mol (gas phase, electronic energies; best shapes found; ±0.6 kcal/mol)

isomer,energy
C=C(N=C=O)C(=S)CCF,0
O=C1CC(/C(S)=C/CF)=N1,17
O=C1CC(C(=S)CCF)=N1,19

isomer,energy
C[C@@]1(CCl)CCC[C@H]1O,0
CC1(CCl)CCOCC1,5
C[C@@H]1OCC[C@]1(C)CCl,5
C[C@@H]1OCC[C@@]1(C)CCl,6
C[C@@H]1[C@@H](O)C[C@]1(C)CCl,16
C=CC(C)(CCl)CCO,19

isomer,energy
CO[C@@]1(C)C(=O)C[C@@H]1F,0
CO[C@@]1(C)C[C@H](F)C1=O,3
CO[C@@]1(C)C[C@@]1(F)C=O,10

isomer,energy
CCCC1(O)CNCN1,0
C=NC(O)(CN)CCC,5
CCC/C(CN)=N\CO,12